Calculated reactions (electronic energies, gas phase; relative to separate molecules; closed-shell steps only)

O=C(F)N1CC1Br
* FC1=NCC(Br)O1, barrier 47.7 ± 0.5 kcal/mol  ([1,3] shift of a group)
* O=C(F)/N=C/CBr, barrier 49.2 ± 0.5 kcal/mol
* FC1=NC(Br)CO1, barrier 50.0 ± 0.5 kcal/mol  ([1,3] shift of a group)
* O/C(F)=N\C=C\Br, barrier 54.0 ± 0.5 kcal/mol
* O=C=NCC(F)Br, barrier 56.1 ± 0.5 kcal/mol
* O=C=NC(Br)CF, barrier 56.8 ± 0.5 kcal/mol
* C/C(Br)=N/C(=O)F, barrier 59.0 ± 2.1 kcal/mol
* C1=NC1.O=C(F)Br, barrier 59.6 ± 0.5 kcal/mol
CC1C(F)=C1Cl.O/N=C\CPO
* C[C@@H]1[C@H](F)[C@@]1(Cl)[C@@H](CPO)N=O, barrier 30.6 ± 0.8 kcal/mol  (addition)
* C[C@@H]1[C@H](F)[C@@]1(Cl)[C@H](CPO)N=O, barrier 32.6 ± 0.8 kcal/mol  (addition)
N#C/C=C\CCl.[CH2-][S+](C)C
* C[S+](C)CC([CH-]C#N)CCl, barrier 11.4 ± 0.7 kcal/mol  (addition)
ON1CPSC1
* C=[N+]([O-])CSP, barrier 44.0 ± 0.4 kcal/mol
* C1=NCSP1.O, barrier 57.4 ± 0.4 kcal/mol  (loss of water)
* C1=NCPS1.O, barrier 58.0 ± 0.4 kcal/mol  (loss of water)
* C=NCSPO, barrier 67.7 ± 2.1 kcal/mol
* CPSCN=O, barrier 101.9 ± 0.4 kcal/mol
C=C(SCF)C(=O)F
* CC(/[S+]=C/F)=C(/[O-])F, barrier 53.3 ± 0.6 kcal/mol  ([1,4] hydrogen shift)
* C=[S+]C(=C)C([O-])(F)F, barrier 60.5 ± 0.6 kcal/mol  ([1,4] shift of a group)
* O=C=C(CF)SCF, barrier 62.2 ± 0.6 kcal/mol  ([1,3] shift of a group)
* C=C1SC1(F)OCF, barrier 74.7 ± 0.6 kcal/mol
* OC1(F)C=C1SCF, barrier 81.9 ± 0.6 kcal/mol
C=CCCC1(S)CC=N1
* C=CCC/C(S)=N\C=C, barrier 32.7 ± 0.6 kcal/mol  (ring opening)
* C=CCC/C(S)=N/C=C, barrier 36.3 ± 0.6 kcal/mol  (ring opening)
* C=CCCC1([S-])CC=[NH+]1, barrier 37.1 ± 0.6 kcal/mol  ([1,3] hydrogen shift)
* C=CCCC(=S)CC=N, barrier 38.7 ± 0.6 kcal/mol
* C[C@@H]1CC[C@]2(CC=N2)S1, barrier 49.2 ± 0.6 kcal/mol
* SC12C=CN1CCCC2, barrier 51.9 ± 0.6 kcal/mol
* C=CC=C.SC1=NCC1, barrier 61.0 ± 0.6 kcal/mol  (loss of butadiene)
* C=CCC.S=C1CC=N1, barrier 81.9 ± 0.6 kcal/mol